Lowest calculated barriers found (gas phase, no zero-point energy; products apart; machine-learned potential)

Reactant: CSCC(Br)C#N
Product: CSC(C#N)CBr
Barrier: 2.03 ± 0.02 eV
Reaction energy: -0.05 ± 0.02 eV

Reactant: CSCC(Br)C#N
Product: Br.CS/C=C/C#N
Barrier: 2.55 ± 0.09 eV
Reaction energy: +0.60 ± 0.02 eV

Reactant: CSCC(Br)C#N
Product: C=C(Br)C#N.CS
Barrier: 3.01 ± 0.02 eV
Reaction energy: +1.06 ± 0.02 eV

Reactant: CSCC(Br)C#N
Product: [C-]#[N+]CC(Br)SC
Barrier: 3.79 ± 0.02 eV
Reaction energy: +0.88 ± 0.02 eV

Reactant: CSCC(Br)C#N
Product: CS[C@H]1C(=N)[C@@H]1Br
Barrier: 4.72 ± 0.02 eV
Reaction energy: +1.61 ± 0.02 eV